Loss of hydrogen bromide, calculated barrier and reaction energy (gas phase, no zero-point energy; products apart; closed-shell steps only; ±0.6 kcal/mol)

barrier, reaction energy in kcal/mol
OCC(O)(Br)C1=CC1 → Br.O=C(CO)C1=CC1: 24.4, 10.7
CCS[C@](C)(Cl)[C@@](C)(Br)C=O → Br.C=C(C=O)C(C)(Cl)SCC: 54.0, 18.2
CCC(Br)(CN)CO → Br.CC/C(=C/N)CO: 43.4, 21.3
CPCCC(S)Br → Br.CPC/C=C/S: 43.6, 17.9
CNN(Br)C1=CC1 → Br.C=[NH+][N-]C1=CC1: 17.8, 8.2
CCC(Br)(CN)CO → Br.C/C=C(\CN)CO: 42.7, 25.2
CCN1CC1=C=NC(=O)Br → Br.O=C=NC1=C2CN2CC1: 55.8, -0.1
CC1(Br)NOCO1 → Br.CC1=NOCO1: 14.7, 2.8
CCP(CC)CCBr → Br.C=CP(CC)CC: 55.7, 21.1
CNN(Br)C1=CC1 → Br.C/N=N/C1=CC1: 11.0, -0.8